Computed reactions, easiest found (electronic energies, gas phase; reactants and products apart; closed-shell steps only; machine-learned potential)

Start: C#C/C=N/O.NSC1=CP1Cl

| product | barrier (kcal/mol) | reaction energy (kcal/mol) |
|---|---|---|
| C#C[C@H]([N-]O)[C@@H]1/C(=[S+]/N)P1Cl | 32.7 ± 2.1 | 30.6 ± 2.2 |

---

Start: C=CC1OCCCS1

| product | barrier (kcal/mol) | reaction energy (kcal/mol) |
|---|---|---|
| C/C=C\SCCC=O | 51.9 ± 0.6 | -0.8 ± 0.6 |
| C1=C\OCCCSC/1 | 58.2 ± 2.1 | 2.3 ± 0.6 |
| C/C=C/OCCC=S | 64.2 ± 0.6 | 15.1 ± 0.6 |
| C=CCOC(S)C=C | 75.9 ± 2.1 | 20.2 ± 0.6 |
| C=C=CSCCCO | 79.3 ± 0.6 | 23.8 ± 0.6 |
| C=CCSC(O)C=C | 80.2 ± 0.6 | 10.1 ± 0.6 |
| C[C@H]1[C@H]2CO[C@@H]1SC2 | 93.1 ± 0.7 | -15.4 ± 0.6 |
| C1=COCCC1.C=S | 100.2 ± 0.6 | 22.6 ± 0.6 |

---

Start: CC(C)(ON)/C(F)=N\O

| product | barrier (kcal/mol) | reaction energy (kcal/mol) |
|---|---|---|
| CC(C)=C(F)N=O.NO | 47.8 ± 0.6 | 28.2 ± 0.7 |

---

Start: CC/C(N=O)=C(F)/C=N/C

| product | barrier (kcal/mol) | reaction energy (kcal/mol) |
|---|---|---|
| CCC1=NOC1(F)/C=N/C | 27.8 ± 0.7 | -5.3 ± 0.7 |
| CC/C(=N/O)C(F)=C=NC | 30.7 ± 0.8 | -0.3 ± 0.7 |
| CN/C=C(/F)C1(N=O)CC1 | 66.8 ± 0.8 | 14.5 ± 0.7 |
| CCC(=C=C=NC)N=O.F | 91.8 ± 0.7 | 32.8 ± 0.7 |

---

Start: C/C=C(\C)C(C)CO

| product | barrier (kcal/mol) | reaction energy (kcal/mol) |
|---|---|---|
| C/C=C(\C)CC.C=O | 44.3 ± 0.3 | 20.6 ± 0.3 |
| C[C@H]1[C@@H](C)CO[C@@H]1C | 73.8 ± 0.3 | -9.2 ± 0.3 |
| C[C@@H]1[C@@H](C)CO[C@H]1C | 74.0 ± 0.3 | -10.5 ± 0.3 |
| C=C(C)/C(C)=C/C.O | 74.1 ± 0.3 | 8.1 ± 0.3 |

---

Start: CC(C)C(N)=C=S

| product | barrier (kcal/mol) | reaction energy (kcal/mol) |
|---|---|---|
| C[C@H]1C[C@@]1(N)C=S | 42.5 ± 2.1 | 0.1 ± 0.5 |
| C[C@H]1C[C@]1(N)C=S | 43.5 ± 2.1 | -0.8 ± 0.5 |
| CC(C)C(=N)[C]S | 46.5 ± 0.5 | 34.7 ± 0.5 |
| CC(C)=C(N)C=S | 51.3 ± 0.5 | -14.3 ± 0.5 |
| CC(C)C(=N)C=S | 51.5 ± 2.1 | -9.8 ± 0.5 |
| C=CC.NC#CS | 54.5 ± 0.5 | 37.5 ± 0.5 |

---

Start: C#CNC(F)(C=O)CC

| product | barrier (kcal/mol) | reaction energy (kcal/mol) |
|---|---|---|
| C#C/N=C(\C=O)CC.F | 50.7 ± 0.6 | 9.8 ± 0.6 |
| C#CN/C(C=O)=C\C.F | 51.6 ± 0.6 | 7.4 ± 0.6 |
| CC/C(F)=C\OC=C=N | 52.3 ± 0.6 | 11.8 ± 0.6 |
| C#CN1[C@H](O)[C@]1(F)CC | 57.7 ± 2.1 | 20.1 ± 0.6 |
| CC[C@]1(F)N=C=C[C@@H]1O | 60.9 ± 0.6 | 29.3 ± 2.1 |
| CC[C@]1(F)N=C=C[C@H]1O | 61.3 ± 0.6 | 33.0 ± 2.1 |
| C=C=NC(F)(C=O)CC | 74.8 ± 0.6 | -13.8 ± 0.6 |

---

Start: C=C=C=C(F)B(N)N

| product | barrier (kcal/mol) | reaction energy (kcal/mol) |
|---|---|---|
| C=C(F)C#CB(N)N | 58.0 ± 0.6 | -14.8 ± 0.6 |
| C#CC#CB(N)N.F | 67.8 ± 0.7 | 7.8 ± 0.6 |
| C=C1C(F)=C1B(N)N | 75.3 ± 2.1 | 14.2 ± 0.6 |